Calculated start, saddle point and product (electronic energies, gas phase; ±0.03 eV)

CC(=O)C(=O)C(C)(N)O → CC(=O)C(C)(O)C(=N)O

18
reactant, positions in Å
C -1.9 2.1 0.5
C -0.6 1.4 0.1
O 0.3 2.0 -0.4
C -0.6 -0.1 0.3
O -1.6 -0.7 0.5
C 0.8 -0.8 0.2
C 1.1 -0.9 -1.3
N 0.7 -2.1 0.9
O 1.8 -0.1 0.8
H -2.7 1.7 -0.1
H -2.1 1.8 1.5
H -1.8 3.2 0.4
H 0.4 -1.5 -1.8
H 2.1 -1.5 -1.4
H 1.2 0.0 -1.8
H 1.3 -2.7 0.5
H -0.3 -2.4 0.8
H 1.9 0.8 0.3

18
transition state, 1.39 eV above the reactant
C -1.7 2.0 0.2
C -0.4 1.3 0.2
O 0.7 2.0 0.2
C -0.4 -0.2 0.3
O -1.4 -0.8 0.6
C 0.9 -0.8 0.6
C 0.4 -0.6 -1.5
N 0.9 -2.1 1.0
O 2.1 -0.2 0.6
H -2.4 1.4 -0.5
H -2.2 1.8 1.2
H -1.6 3.0 -0.1
H -0.5 -1.1 -1.8
H 1.3 -1.3 -1.6
H 0.6 0.3 -1.9
H 1.7 -2.6 0.9
H -0.0 -2.5 1.0
H 1.9 0.8 0.4

18
product, -0.54 eV relative to the reactant
C -1.7 1.6 0.4
C -0.3 1.2 0.1
O 0.6 2.0 -0.0
C -0.0 -0.3 -0.1
O -1.1 -1.1 0.3
C 1.2 -0.8 0.6
C 0.2 -0.5 -1.6
N 1.2 -1.9 1.3
O 2.3 0.0 0.5
H -2.4 1.1 -0.3
H -2.0 1.1 1.4
H -1.8 2.6 0.4
H -0.7 -0.2 -2.2
H 0.4 -1.6 -1.8
H 1.0 0.1 -2.0
H 2.0 -2.1 1.7
H -0.7 -1.8 0.8
H 2.0 0.9 0.2

Bond lengths, start to saddle to product (Å; atoms in order): C6–C7 1.53, 2.10, 2.49; N8–H17 1.01, 1.01, 1.95; C4–C7 2.49, 2.05, 1.53; O5–H17 2.21, 2.27, 0.97